Lowest calculated barriers found (gas phase, electronic energies; reactants and products apart; closed-shell steps only; machine-learned potential)

# OC1(P)C=C1S.PCC/C=C/S

| product | reaction energy (kJ/mol) | barrier (kJ/mol) |
|---|---|---|
| O[C@]1(P)C[C@]1(S)[C@@H](C=S)CCP | -176 ± 4 | 64 ± 4 |
| O[C@]1(P)C=C1S[C@H](S)CCCP | -94 ± 4 | 148 ± 9 |
| PCCC[C@H](S)O[C@@]1(P)C=C1S | -73 ± 4 | 205 ± 4 |

* * *

# C#CC1=[S+][BH2-]1.CB1C=CCC1

| product | reaction energy (kJ/mol) | barrier (kJ/mol) |
|---|---|---|
| CB1CCC2C1C=C=C1[BH2-][S+]12 | -70 ± 3 | 70 ± 3 |

* * *

# CC1CSCN1.CO/C=C\F

| product | reaction energy (kJ/mol) | barrier (kJ/mol) |
|---|---|---|
| COC[C@H](F)N1CSC[C@@H]1C | -103 ± 3 | 364 ± 3 |

* * *

# C=C=C=C1C(=O)OC1Cl

| product | reaction energy (kJ/mol) | barrier (kJ/mol) |
|---|---|---|
| C=C=C=C=CCl.O=C=O | -26 ± 3 | 172 ± 3 |
| C=C=C=C(C=O)C(=O)Cl | -24 ± 3 | 175 ± 3 |
| C=C=C=C=C=O.O=CCl | 122 ± 3 | 196 ± 3 |
| O=C1OC=C1C#CCCl | 17 ± 3 | 235 ± 3 |

* * *

# C=C(F)[C@H](C)[C@H](N)NOCC

| product | reaction energy (kJ/mol) | barrier (kJ/mol) |
|---|---|---|
| C=C(F)C(C)/C=N\OCC.N | 24 ± 3 | 230 ± 3 |
| C=C=C(C)C(N)NOCC.F | 107 ± 3 | 320 ± 3 |

* * *

# CC1OC(OCl)=C(O)SN1C

| product | reaction energy (kJ/mol) | barrier (kJ/mol) |
|---|---|---|
| C/C=N/C.O=C(OCl)C(O)=S | -48 ± 3 | 81 ± 3 |